Calculated reactions, lowest barriers found (gas phase, no zero-point energy; products apart; ±0.6 kcal/mol)

reactant: NC1(Cl)CONC(=O)C1=O
product: Cl.N=C1CONC(=O)C1=O
reaction energy: 16.5 kcal/mol
barrier: 34.6 kcal/mol

reactant: NC1(Cl)CONC(=O)C1=O
product: NC1(Cl)CON=C(O)C1=O
reaction energy: 1.7 kcal/mol
barrier: 43.9 kcal/mol

reactant: NC1(Cl)CONC(=O)C1=O
product: N=C(Cl)CONC(O)=C=O
reaction energy: 42.9 kcal/mol
barrier: 63.3 kcal/mol

reactant: NC1(Cl)CONC(=O)C1=O
product: N=C(O)C(=O)C(N)(Cl)C=O
reaction energy: -30.4 kcal/mol
barrier: 66.8 kcal/mol

* * *

reactant: C/C=N/C(C)=C=C(C)C
product: CC1=NC(C)C1=C(C)C
reaction energy: -11.9 kcal/mol
barrier: 28.9 kcal/mol

reactant: C/C=N/C(C)=C=C(C)C
product: CC#CC(C)C.CC#N
reaction energy: 1.1 kcal/mol
barrier: 45.6 kcal/mol

reactant: C/C=N/C(C)=C=C(C)C
product: C=C/N=C(/C)C=C(C)C
reaction energy: -12.5 kcal/mol
barrier: 59.4 kcal/mol

reactant: C/C=N/C(C)=C=C(C)C
product: C=C(C)/C=C(C)\N=C\C
reaction energy: -12.6 kcal/mol
barrier: 66.5 kcal/mol

reactant: C/C=N/C(C)=C=C(C)C
product: CC1=CC(C)(C)C(C)=N1
reaction energy: -36.0 kcal/mol
barrier: 96.7 kcal/mol

* * *

reactant: BrC1=NC2=CCC2NO1
product: N=CCC=C=NC(=O)Br
reaction energy: -42.1 kcal/mol
barrier: 16.5 kcal/mol

reactant: BrC1=NC2=CCC2NO1
product: C=CC1=CNOC(Br)=N1
reaction energy: -12.2 kcal/mol
barrier: 32.4 kcal/mol

reactant: BrC1=NC2=CCC2NO1
product: BrC1[N-]C2=CCC2=[NH+]O1
reaction energy: 26.6 kcal/mol
barrier: 74.6 kcal/mol